Computed reactions and their energies (gas phase, no zero-point energy; reactants and products apart; closed-shell steps only; machine-learned potential, ±0.6 kcal/mol)

O=[C:2]=CCC=[NH:1] → [O-][C:2]1=CCC=[NH+:1]1 (ring closure (ring of 5)): formed N1–C2; energy change 4 kcal/mol

O=C=[CH:3]C[CH:2]=[NH:1] → O=C=[C:3]1C[CH:2]1[NH2:1] (rearrangement): broken C3–H4; formed N1–H4, C2–C3; energy change 21 kcal/mol

O=C=C[CH2:2]C=[NH:1] → O=C=C/[CH:2]=C/[NH2:1] ([1,3] hydrogen shift): broken C2–H3; formed N1–H3; energy change 0 kcal/mol

N=[CH:1]C[CH:2]=[C:3]=O → N=[C:1]1C[CH2:2][C:3]1=O (rearrangement): broken C1–H4; formed C1–C3, C2–H4; energy change -1 kcal/mol

N=[CH:1]CC=[C:2]=[O:3] → N=[C:1]1CC=[C:2]1[OH:3] (rearrangement): broken C1–H4; formed C1–C2, O3–H4; energy change 7 kcal/mol

CC(C)C(F)[PH2:3].C[C:1](N1CC1)=[O:2] → CC(C)[C@@H](F)[PH:3][O:2][C@@H:1](C)N1CC1 (addition): broken P3–H4; formed C1–H4, O2–P3; energy change -11 kcal/mol

[O+]#[C:2][CH:1](c1ccco1)[BH3-:3] → O=[CH:2][CH:1](c1ccco1)[BH2:3] (rearrangement): broken C1–H4, B3–H5; formed C1–H5, C2–H4; energy change -17 kcal/mol

[O+]#CC([c:1]1ccc[o:2]1)[BH3-:3] → [O+]#C[C@@H]1[C@H:1](/C=C\C=[O:2])[BH2-:3]1 (rearrangement): broken C1–O2, B3–H4; formed C1–B3, C1–H4; energy change -3 kcal/mol

[BH3-][CH:1](C#[O+])c1cc[cH:2]o1 → [BH3-][C:1](=C=O)C1=[O+][CH2:2]C=C1 ([1,4] hydrogen shift): broken C1–H3; formed C2–H3; energy change 2 kcal/mol

BrC1=[CH:3]C[C@H]2[N:2]([CH3:1])[C@@H:4]12 → BrC1=[CH:4]C([N:2]=[CH2:1])C[CH2:3]1 (rearrangement): broken C1–H5, N2–C4; formed C3–H5; energy change -15 kcal/mol

CN1[C@@H:1]2CC=C(Br)[C@H:2]12 → C[N+]1=[CH:1]CC=C(Br)[CH-:2]1 (ring opening): broken C1–C2; energy change 5 kcal/mol

CN1[C@@H:1]2[CH2:2][CH:3]=C(Br)[C@H:4]12 → CN1[CH:1]=[CH:2][CH2:3]C(Br)=[CH:4]1 (rearrangement): broken C1–C4, C2–H5; formed C3–H5; energy change -18 kcal/mol

C[N:1]1[C@H]2C(Br)=C[CH2:3][C@H:2]21 → C[NH:1]C1C(Br)=C[CH:3]=[CH:2]1 (rearrangement): broken N1–C2, C3–H4; formed N1–H4; energy change -10 kcal/mol

BrC1=CC[C@H]2[N:2]([CH3:1])[C@@H:3]12 → BrC1=CCC([N:2]=[CH2:1])[CH2:3]1 (rearrangement): broken C1–H4, N2–C3; formed C3–H4; energy change -15 kcal/mol

C[N:1]1[C@@H:2]2C[CH:3]=C(Br)[C@H:4]12 → C/[N:1]=[C:2]1/C[CH2:3]C(Br)=[CH:4]1 (rearrangement): broken N1–C4, C2–H5; formed C3–H5; energy change -23 kcal/mol

C[C@]12C=N[C@H](N)[C@H]1[NH:1][C@H:2]2[OH:3] → C[C@]1([CH:2]=[O:3])C=N[C@H](N)[C@H]1[NH2:1] (rearrangement): broken N1–C2, O3–H4; formed N1–H4; energy change -9 kcal/mol

C=C[C@@H:1]1[C:2](=O)[O:3][C@:4]1(O)F → C=C/[CH:1]=[C:4](/O)F.O=[C:2]=[O:3] (retro-[2+2] cycloaddition): broken C1–C2, O3–C4; energy change -7 kcal/mol

O=C1O[C@@:3](F)([OH:4])[C@@H:2]1C=[CH2:1] → O=C(O[C:3](F)=[O:4])/[CH:2]=C/[CH3:1] (rearrangement): broken C2–C3, O4–H5; formed C1–H5; energy change -14 kcal/mol